Lowest calculated barriers found (gas phase, no zero-point energy; relative to separate molecules; closed-shell steps only; from a machine-learned potential)

Reactions of CCCC(C)C#CC(C)=S
1. CC1=C([C@@H]2CCC[C@@H]2C)S1; barrier 60.2 ± 0.7 kcal/mol; reaction energy -0.1 ± 0.7 kcal/mol
2. C=C(S)C#CC(C)CCC; barrier 61.0 ± 0.7 kcal/mol; reaction energy 4.7 ± 0.7 kcal/mol  ([1,3] hydrogen shift)
3. C=C1C=C(C(C)CCC)S1; barrier 79.8 ± 0.7 kcal/mol; reaction energy -7.7 ± 0.7 kcal/mol
4. CCC[C@@H]1C[C@@H]1C1=C(C)S1; barrier 80.1 ± 0.7 kcal/mol; reaction energy 22.6 ± 0.7 kcal/mol


Reactions of C#CC(C)NS.CC(Br)SN
1. C=C(NS[C@@H](C)Br)[C@H](C)NS; barrier 70.4 ± 2.1 kcal/mol; reaction energy -35.3 ± 0.8 kcal/mol  (addition)